Calculated reaction energies (electronic energies, gas phase; reactants and products apart; closed-shell steps only; from a machine-learned potential, ±0.6 kcal/mol)

Reactions of COC(=O)OC.NO
→ COC(O)(OC)ON: ΔE = 3.4 kcal/mol
Reactions of C=CC(NOC)OC(=C)Br
→ CON/C=C/CCC(=O)Br: ΔE = -29.9 kcal/mol
Reactions of NC#CC#CSN1CC1
→ C1=NC1.NC#CC=C=S: ΔE = 15.6 kcal/mol
→ NC1=C=C1[C]SN1CC1: ΔE = 39.5 kcal/mol
→ C=NCC(=C=S)C#CN: ΔE = -26.2 kcal/mol
→ C1=NC1.NC=C=C=C=S: ΔE = 15.8 kcal/mol
→ N=CC#C[C]SN1CC1: ΔE = 16.4 kcal/mol
Reactions of C=CC(C)(C#CO)CCN
→ C[C@]1(CCN)C2=C(O)C[C@@H]21: ΔE = 29.7 kcal/mol
→ C#C.CC(=C=CO)CCN: ΔE = 27.6 kcal/mol
Reactions of CCB(C)CC(N)=C=O
→ CB1CCC(N)(C=O)C1: ΔE = -25.9 kcal/mol
→ CC/[B-](C)=C\C([NH3+])=C=O: ΔE = 42.4 kcal/mol
→ CCB(C)CC(=N)C=O: ΔE = -15.7 kcal/mol
Reactions of C=CC([SiH3])OC=N
→ O=CNC/C=C/[SiH3]: ΔE = -20.4 kcal/mol
→ C=CC1OCN[SiH2]1: ΔE = -19.4 kcal/mol
→ C[C@H]1N=CO[C@H]1[SiH3]: ΔE = -16.2 kcal/mol
→ C[C@H]1N=CO[C@@H]1[SiH3]: ΔE = -17.0 kcal/mol
Reactions of Br.COC(=O)OCC(F)F
→ COC(O)(Br)OCC(F)F: ΔE = 10.4 kcal/mol
→ CO.O=C(Br)OCC(F)F: ΔE = 14.5 kcal/mol
→ COC(=O)Br.OCC(F)F: ΔE = 10.0 kcal/mol
Reactions of CCSCC(=N)C(C)O
→ CCSC[C@]1(N)O[C@H]1C: ΔE = 13.0 kcal/mol
→ C=C(N)C(C)O.CC=S: ΔE = 26.0 kcal/mol
→ CCSC/C(N)=C(/C)O: ΔE = 4.0 kcal/mol
→ C.CCSCC(=N)C=O: ΔE = 14.9 kcal/mol
→ C=C.C=S.CC(O)C=N: ΔE = 57.4 kcal/mol
→ CCO.CCSCC#N: ΔE = 14.4 kcal/mol
→ CC(O)C#N.CCSC: ΔE = 13.7 kcal/mol